Calculated reactions, lowest barriers found (gas phase, electronic energies; reactants and products apart)

From CCO.COC(=O)/C=C/C(F)F
* CCOC(CC(F)F)C(=O)OC, barrier 223 ± 4 kJ/mol, ΔE -77 ± 4 kJ/mol  (addition)
* CO/C(O)=C/C(CCO)C(F)F, barrier 269 ± 4 kJ/mol, ΔE -8 ± 4 kJ/mol  (addition)

* * *

From CCO.COC(=O)/C=C\C(F)(F)F
* CCOC(=O)/C=C\C(F)(F)F.CO, barrier 171 ± 4 kJ/mol, ΔE 0 ± 4 kJ/mol
* CCOC(CC(=O)OC)C(F)(F)F, barrier 198 ± 4 kJ/mol, ΔE -92 ± 4 kJ/mol  (addition)
* CO/C(O)=C/C(CCO)C(F)(F)F, barrier 251 ± 4 kJ/mol, ΔE -21 ± 4 kJ/mol  (addition)
* COC(=O)[C@@H](CC(F)(F)F)[C@H](C)O, barrier 342 ± 4 kJ/mol, ΔE -157 ± 4 kJ/mol  (addition)

* * *

From CCO.COC(=O)/C=C\O
* CCOC(O)CC(=O)OC, barrier 195 ± 2 kJ/mol, ΔE -56 ± 2 kJ/mol  (addition)
* COC(=O)C[C@@H](O)[C@H](C)O, barrier 343 ± 2 kJ/mol, ΔE -76 ± 2 kJ/mol  (addition)